Isomers by computed energy, kcal/mol (electronic energies, gas phase; best shapes found; ±0.6 kcal/mol)

| isomer | energy |
|---|---|
| C=C1OC=NCC1=O | 0 |
| C=C1OCC(=N)C1=O | 5 |
| C=C1O[C@H]2N[C@H]2C1=O | 18 |
| C=C1OC=[NH+]C=C1[O-] | 23 |
| CC(=O)C(=O)C1C=N1 | 26 |
| C=C(O)C(=O)C1C=N1 | 30 |
| O=C1C[NH+]2[CH-]C2C1=O | 60 |

| isomer | energy |
|---|---|
| CCOC(C)/C(C)=N/N | 0 |
| CCO[C@H](C)[C@@H](C)N=N | 10 |
| CCO/C(C)=C(\C)NN | 14 |

| isomer | energy |
|---|---|
| COC(N(C)C=S)C(C)(C)O | 0 |
| CO[C@H]1N(C)CSC[C@]1(C)O | 1 |
| COCN(C)CSCC(C)=O | 14 |
| COC(C(C)=O)N(C)CSC | 14 |
| CO[C@@H](N(C)C)[C@@](C)(O)C=S | 23 |

| isomer | energy |
|---|---|
| CC/C=C1/CC(C)([SiH3])NC1=O | 0 |
| C=CC1=C(OC)NC(C)([SiH3])C1 | 35 |
| C=C[C@]1(C(=N)OC)C[C@]1(C)[SiH3] | 43 |
| C/C=C1\C[C@]2([SiH3])C[C@@]1(OC)N2 | 48 |
| C=CC1=C([OH+]C)[N-]C(C)([SiH3])C1 | 98 |

| isomer | energy |
|---|---|
| CCC/N=C(/Cl)C#N | 0 |
| CCC1N=C(Cl)C1=N | 14 |
| CC/C=N/C(Cl)=C=N | 22 |
| C=NC(Cl)=C=NCC | 29 |

| isomer | energy |
|---|---|
| C[C@H]1CCC[C@]1(N)[C@H](C)S | 0 |
| CCCCCC(=N)C(C)S | 9 |
| CCCCC/C(N)=C(/C)S | 10 |

| isomer | energy |
|---|---|
| CCCC(C)OC=O | 0 |
| C[C@H]1CCC[C@H](O)O1 | 2 |
| C[C@H]1CC[C@@H](CO)O1 | 11 |
| CC(O)CCCC=O | 13 |
| C/C=C/CCC(O)O | 16 |
| C/C=C\CCC(O)O | 17 |
| C=CCCCC(O)O | 19 |

| isomer | energy |
|---|---|
| C[C@H](CBr)[C@@H]1C(=S)S[C@H]1C | 0 |
| C[C@H]1[C@@H]([C@H](C)S)C(=S)[C@@H]1Br | 17 |
| C=C[C@@H](Br)/C(S)=C/[C@H](C)S | 18 |

| isomer | energy |
|---|---|
| CC#C/C([SiH3])=C(\C)OC | 0 |
| C=C(OC)C([SiH3])=C=CC | 2 |
| CC=C=C([SiH3])C1(C)CO1 | 5 |

| isomer | energy |
|---|---|
| CC1=N/C(=C(\N)Cl)C(N)C1 | 0 |
| C[C@H]1C[C@H](NC(=N)Cl)C=N1 | 0 |
| C[C@H]1C[C@H](N)C(C(=N)Cl)=N1 | 1 |
| C[C@H]1C[C@@H]2N[C@@](N)(Cl)C2=N1 | 28 |